Loss of methane, calculated reaction energy and barrier (gas phase, no zero-point energy; products apart; closed-shell steps only)

reaction energy, barrier in kJ/mol
CS[C@H](O)[Si@@](C)(O)S | C.CS[C@@H]1O[Si@]1(O)S | 67 ± 2 | 270 ± 2
CO[SiH](C)SSC | C.CO[Si]1(C)SS1 | -27 ± 2 | 296 ± 2
C[C@]1(O)CC[C@@H](F)C1 | C.O=C1CCC(F)C1 | 34 ± 2 | 376 ± 3
COCC(C)(C)CCN | C.CO/C=C(/C)CCN | 72 ± 3 | 386 ± 9
CO[C@H](Cl)[C@@H](C)CCN | C.CC(Cl)(C=O)CCN | 9 ± 3 | 394 ± 3
C=NCOC(C)N | C.C=NCOC=N | 39 ± 2 | 432 ± 2